Lowest calculated barriers found (gas phase, electronic energies; products apart; closed-shell steps only; machine-learned potential)

CC/C(=N/CP)OC

| product | barrier (kcal/mol) | reaction energy (kcal/mol) |
|---|---|---|
| C.CCC(=O)/N=C/P | 67.1 ± 0.6 | -3.8 ± 0.6 |
| C=NC(=O)CC.CP | 83.3 ± 0.7 | +0.5 ± 0.6 |

CC(CF)/C(N)=C(/C=O)CS

| product | barrier (kcal/mol) | reaction energy (kcal/mol) |
|---|---|---|
| CC(CF)C(=N)/C(=C\O)CS | 8.4 ± 0.8 | +6.4 ± 0.8 |
| C[C@@H](CF)[C@@]1(N)SC/C1=C/O | 58.8 ± 0.8 | +15.1 ± 0.8 |

CC(=O)C1(N)CCCC1

| product | barrier (kcal/mol) | reaction energy (kcal/mol) |
|---|---|---|
| CC(=O)C1=CCCC1.N | 65.1 ± 0.6 | +11.6 ± 0.6 |
| C=C(O)C1(N)CCCC1 | 68.5 ± 0.6 | +10.5 ± 0.6 |
| CC=O.NC1=CCCC1 | 79.3 ± 0.6 | +24.2 ± 0.6 |
| NC1(CC=O)CCCC1 | 87.3 ± 0.6 | +6.4 ± 0.6 |
| C=C=O.NC1CCCC1 | 93.3 ± 0.6 | +30.9 ± 0.6 |

CC[Si]1(C)C(C#N)=C1/N=C\O

| product | barrier (kcal/mol) | reaction energy (kcal/mol) |
|---|---|---|
| CC[Si@@]1(C)/C(=N/C=O)[C@@H]1C#N | 35.4 ± 0.8 | +6.6 ± 0.8 |
| CC[Si@@]1(C)C2=C=N[C@H](O)N=C21 | 41.3 ± 0.9 | +40.3 ± 0.9 |
| CC[Si@@]1(C)C2=C=N[C@@H](O)N=C21 | 41.3 ± 0.8 | +40.4 ± 0.9 |

C=C([SiH2]N)C1CCC1

| product | barrier (kcal/mol) | reaction energy (kcal/mol) |
|---|---|---|
| N[Si@@H]1C[C@H]1C1CCC1 | 72.7 ± 0.6 | +11.3 ± 0.6 |
| C=CC1CCC1.N=[SiH2] | 78.2 ± 0.6 | +52.9 ± 0.6 |

CO[C@@H]1C[C@@H](C)[C@@H]1O

| product | barrier (kcal/mol) | reaction energy (kcal/mol) |
|---|---|---|
| COCCC(C)C=O | 77.0 ± 0.3 | -9.9 ± 0.3 |
| CCCC(C=O)OC | 78.1 ± 0.3 | -8.5 ± 0.3 |

CC1(C(=N)C#N)CCC1

| product | barrier (kcal/mol) | reaction energy (kcal/mol) |
|---|---|---|
| CC1(C#N)CCC1.[C-]#[NH+] | 63.4 ± 0.6 | +23.5 ± 0.6 |
| CC1CCC1.N#CC#N | 107.7 ± 0.7 | +19.9 ± 0.6 |

CNC(F)(C=O)C(C)C

| product | barrier (kcal/mol) | reaction energy (kcal/mol) |
|---|---|---|
| C/N=C(\C=O)C(C)C.F | 42.1 ± 0.6 | +14.1 ± 0.6 |
| CNC(=C=O)C(C)C.F | 45.7 ± 0.6 | +22.4 ± 0.6 |
| C=CC.CN/C(F)=C/O | 63.5 ± 0.6 | +37.4 ± 0.6 |
| C=N.CC(C)/C(F)=C\O | 69.0 ± 0.7 | +32.9 ± 0.6 |
| C/N=C(\F)C(C)C.[C-]#[O+].[H][H] | 72.4 ± 0.6 | +24.1 ± 0.6 |
| CC(C)C(=N)C=O.CF | 91.2 ± 0.7 | +18.2 ± 0.6 |
| C/N=C(/F)C=O.CCC | 108.8 ± 0.7 | +22.2 ± 0.6 |

C=C(O)Br

| product | barrier (kcal/mol) | reaction energy (kcal/mol) |
|---|---|---|
| Br.C=C=O | 45.4 ± 0.4 | +8.3 ± 0.4 |
| CC(=O)Br | 56.8 ± 0.3 | -21.2 ± 0.3 |
| O[C]CBr | 61.5 ± 0.3 | +38.4 ± 0.3 |
| C#CBr.O | 85.1 ± 0.3 | +36.0 ± 0.3 |

C=CC1(C)CPN/C1=N\C

| product | barrier (kcal/mol) | reaction energy (kcal/mol) |
|---|---|---|
| C=N[C@@]12NPC[C@]1(C)[C@H]2C | 62.5 ± 0.7 | +14.8 ± 0.7 |
| C=CC(C)(/C=N/C)CP=N | 81.2 ± 0.8 | +26.4 ± 0.7 |
| C=CC(C)(C)/C(N=P)=N/C | 98.8 ± 0.7 | +29.5 ± 0.7 |

C=CC1(N)CC(C)=C(O)O1

| product | barrier (kcal/mol) | reaction energy (kcal/mol) |
|---|---|---|
| CC1(C(=O)O)CC=C(N)C1 | 30.8 ± 0.7 | -32.3 ± 0.7 |
| C[C@@H]1[C@@]2(C)C[C@]1(N)OC2=O | 49.0 ± 0.7 | -15.9 ± 0.7 |
| C=CC(N)(O)CC(C)=C=O | 54.4 ± 0.7 | +10.9 ± 0.7 |
| C=C[C@@]1(N)C[C@@H](C)C(=O)O1 | 62.1 ± 0.7 | -23.8 ± 0.7 |

BN(C)C(C)NC

| product | barrier (kcal/mol) | reaction energy (kcal/mol) |
|---|---|---|
| BNC.C/C=N\C | 62.6 ± 0.5 | +16.6 ± 0.5 |
| BNC.C/C=N/C | 68.8 ± 0.5 | +13.0 ± 0.5 |
| BN(C)C=C.CN | 72.0 ± 0.5 | +18.3 ± 0.5 |
| BN(C)/C=N/C.C | 99.7 ± 0.5 | +8.2 ± 0.5 |